Isomers, calculated energies in kcal/mol (electronic energies, gas phase; best shapes found; from a machine-learned potential)

| isomer | energy |
|---|---|
| CSCPOC(C)=O | 0.0 |
| CSPCOC(C)=O | 4.3 ± 0.6 |
| CSP1COC1(C)O | 22.2 ± 0.6 |
| C=C(O)OCPSC | 31.9 ± 0.6 |

| isomer | energy |
|---|---|
| C1=CCC[O+]=C1 | 0.0 |
| C=C/C=C\C=[OH+] | 9.2 ± 0.2 |
| OC1C=C[CH+]C1 | 14.5 ± 0.3 |

| isomer | energy |
|---|---|
| CN(C)C1CC(=O)N1 | 0.0 |
| CN(C)C(N)C=C=O | 15.9 ± 0.6 |
| CN(C)C1C=C(O)N1 | 32.6 ± 0.6 |
| C[NH+](C)C(N)C#C[O-] | 47.6 ± 0.6 |

| isomer | energy |
|---|---|
| CPC#N | 0.0 |
| [C-]#[N+]PC | 14.2 ± 0.3 |
| [C-]#[N+]CP | 29.8 ± 0.3 |
| CP1#CN1 | 52.1 ± 0.3 |

| isomer | energy |
|---|---|
| CSC=C=C(O)Cl | 0.0 |
| C#CC(O)(Cl)SC | 5.4 ± 0.5 |
| CSC1(O)C=C1Cl | 18.2 ± 0.5 |

| isomer | energy |
|---|---|
| NC(=O)CP | 0.0 |
| N=C(O)CP | 11.3 ± 0.3 |
| N/C(O)=C\P | 18.3 ± 0.3 |
| NC1CPO1 | 18.8 ± 0.4 |
| C=C(N)OP | 21.6 ± 0.3 |
| NC1(O)CP1 | 27.2 ± 0.4 |